Substituent effects on [R]CC(=O)OC(C)=O with hydroxyborane (addition), calculated (gas phase, electronic energies; relative to separate molecules; lowest routes found; ±0.8 kcal/mol)

R = oxiranyl: BO.CC(=O)OC(=O)CC1CO1 → CC(=O)O[C@H](C[C@H]1CO1)OBO

| R | barrier relative to R = H (kcal/mol) | reaction energy (kcal/mol) |
|---|---|---|
| ethyl | 1 | -49 |
| H | 0 | -50 |
| oxiranyl | 0 | -51 |
| 2-hydroxyethyl | 1 | -48 |
| dimethylamino | 2 | -46 |
(R = H: 15 kcal/mol)